Computed reactions and their energies (gas phase, no zero-point energy; relative to separate molecules; ±0.8 kcal/mol)

CC(NS)[C:1]#[N:2].O=[C:3]=N[CH2:4][Br:5]>>CC(NS)/[C:1](=[N:2]/[C:3](=O)N=[CH2:4])[Br:5]
broken C4–Br5; formed C1–Br5, N2–C3
energy change +2.9 kcal/mol

CC(C#N)N[SH:1].O=[C:2]=[N:3]CBr>>CC(C#N)N[S:1][C:2](=O)[NH:3]CBr
broken S1–H4; formed S1–C2, H4–N3
energy change -23.8 kcal/mol

BrCN=[C:3]=[O:2].CC(C#N)[NH:1]S>>CC(C#N)[N:1](S)/[C:3](=N\CBr)[OH:2]
broken N1–H4; formed N1–C3, H4–O2
energy change -1.0 kcal/mol

CC(NS)[C:1]#[N:2].O=[C:3]=N[CH2:4]Br>>CC(NS)[C:1](=[NH:2])[C:3](=O)/N=[CH:4]\Br
broken C4–H5; formed C1–C3, N2–H5
energy change +2.5 kcal/mol

BrCN=[C:3]=[O:2].CC(C#N)N[SH:1]>>CC(C#N)N[S:1]/[C:3](=N\CBr)[OH:2]
broken S1–H4; formed S1–C3, H4–O2
energy change -6.3 kcal/mol

BrCN=[C:4]=[O:3].C[CH:1](C#[N:2])NS>>C[C:1](=C=[N:2]/[C:4](=N\CBr)[OH:3])NS
broken C1–H5; formed N2–C4, H5–O3
energy change +21.2 kcal/mol